Calculated barriers (gas phase, electronic energies; ±0.7 kcal/mol)

Reactant: [BH3-]OC(=[OH+])CC(C)(C)C
Product: BOC(O)CC(C)(C)C
Barrier: 23 kcal/mol

Reactant: [BH3-]OC(=[OH+])CC(C)(C)C
Product: O.[BH3-][O+]=C1CC(C)(C)C1
Barrier: 92 kcal/mol

Reactant: [BH3-]OC(=[OH+])CC(C)(C)C
Product: [BH3-][O+]([C]O)C(C)(C)CC
Barrier: 110 kcal/mol

* * *

Reactant: COSC(OC)[Si]1(O)CC1
Product: CO.COC(=S)[Si]1(O)CC1
Barrier: 53 kcal/mol

Reactant: COSC(OC)[Si]1(O)CC1
Product: CC[Si](=O)C(OC)SOC
Barrier: 56 kcal/mol

Reactant: COSC(OC)[Si]1(O)CC1
Product: C=C[Si@@H](O)[C@H](OC)SOC
Barrier: 66 kcal/mol

* * *

Reactant: CO[C@@H]1CC=C(N)[C@@H]1CN
Product: C=N.COC1C=C(N)CC1
Barrier: 53 kcal/mol

Reactant: CO[C@@H]1CC=C(N)[C@@H]1CN
Product: CO[C@@H]1C[C@@H]2NC[C@H]1[C-]2[NH3+]
Barrier: 69 kcal/mol

Reactant: CO[C@@H]1CC=C(N)[C@@H]1CN
Product: CO[C@@H]1CC[C@]2(N)NC[C@H]12
Barrier: 69 kcal/mol

Reactant: CO[C@@H]1CC=C(N)[C@@H]1CN
Product: CO.NCC1C=CC=C1N
Barrier: 70 kcal/mol

Reactant: CO[C@@H]1CC=C(N)[C@@H]1CN
Product: C=C/C(N)=C(/CN)COC
Barrier: 95 kcal/mol

Reactant: CO[C@@H]1CC=C(N)[C@@H]1CN
Product: COC(CC=C=N)CCN
Barrier: 104 kcal/mol

* * *

Reactant: CC(C)=C1SNPS1
Product: CC(C)C(=S)SP=N
Barrier: 50 kcal/mol